Easiest reactions found, calculated (gas phase, electronic energies; reactants and products apart; closed-shell steps only)

From C/C=C1/[C@@H]2CO[C@@]1(C)N2
- C/C=C1\C(C)=NC1CO: Ea = 40 ± 1 kcal/mol, energy change -10 ± 1 kcal/mol
- C=C1NC(CO)/C1=C/C: Ea = 50 ± 1 kcal/mol, energy change -3 ± 1 kcal/mol
- CC[C@]12[C@@H]3CO[C@@]1(C)N32: Ea = 72 ± 1 kcal/mol, energy change -3 ± 1 kcal/mol
- C/C=C1\[C-](C)[O+]=CC1N: Ea = 77 ± 1 kcal/mol, energy change +20 ± 2 kcal/mol
From C#CCC=O.C=CC(=C)OC
- COC1=CCC=C(CC=O)C1: Ea = 27 ± 1 kcal/mol, energy change -61 ± 1 kcal/mol  ([4+2] cycloaddition)
- C=CC(C)(C=C=CC=O)OC: Ea = 30 ± 1 kcal/mol, energy change -22 ± 1 kcal/mol  (addition)
- C#C/C=C\OCC(C=C)OC: Ea = 54 ± 1 kcal/mol, energy change -1 ± 1 kcal/mol  (addition)
From N#CCCC=O
- N#CC/C=C/O: Ea = 70 ± 1 kcal/mol, energy change +9 ± 1 kcal/mol  ([1,3] hydrogen shift)
- C=CC#N.[C-]#[O+].[H][H]: Ea = 77 ± 1 kcal/mol, energy change +37 ± 1 kcal/mol
- N#C[C@@H]1C[C@@H]1O: Ea = 80 ± 2 kcal/mol, energy change +18 ± 1 kcal/mol
- O=C1CC[C]N1: Ea = 82 ± 1 kcal/mol, energy change +24 ± 1 kcal/mol
- C=CC#N.C=O: Ea = 85 ± 2 kcal/mol, energy change +32 ± 1 kcal/mol  (loss of formaldehyde)
- OC1CC=C=N1: Ea = 88 ± 1 kcal/mol, energy change +76 ± 2 kcal/mol
- C=C=N.C=C=O: Ea = 90 ± 1 kcal/mol, energy change +48 ± 1 kcal/mol  (loss of ketene)
- O=CN=C1CC1: Ea = 90 ± 1 kcal/mol, energy change +37 ± 1 kcal/mol
- N=C=CCC=O: Ea = 93 ± 1 kcal/mol, energy change +28 ± 1 kcal/mol
- N=C1CC1C=O: Ea = 95 ± 2 kcal/mol, energy change +38 ± 1 kcal/mol